Computed reactions, easiest found (electronic energies, gas phase; products apart)

Start: CC1=C(C(N)Cl)POC1

| product | reaction energy (kcal/mol) | barrier (kcal/mol) |
|---|---|---|
| CC1=C(C=N)POC1.Cl | 16 ± 1 | 19 ± 1 |
| C=C1COP/C1=C\N.Cl | 18 ± 1 | 27 ± 1 |
| CC1=COP/C1=C\N.Cl | 11 ± 1 | 35 ± 1 |
| C[C@@]12COP1[C@H]2[C@H](N)Cl | 14 ± 1 | 54 ± 2 |
| C[C@@]12COP1[C@H]2[C@@H](N)Cl | 19 ± 1 | 58 ± 2 |
| C[C@@H]1COP=C1[C@@H](N)Cl | -5 ± 1 | 84 ± 2 |